Isomers by computed energy, kcal/mol (electronic energies, gas phase; best shapes found; ±0.6 kcal/mol)

isomer,energy
C/C(Cl)=N/c1ccc(C#N)cc1,0.0
C=C(Cl)Nc1ccc(C#N)cc1,10.5
N#Cc1ccc(N2CC2Cl)cc1,25.1
N#CC1=CC/C(=N\C=C\Cl)C=C1,36.3
N#Cc1ccc([NH+]2[CH-]C2Cl)cc1,75.2

isomer,energy
C/C(C#N)=C(\O)CCN,0.0
CC(=O)C(C)=C=NCN,21.1
C=C1O/C(=N\CN)C1C,30.7
C=C(O)C(C)=C=NCN,35.6
CC1(/C=N/CN)CC1=O,44.5
C/C(O)=C(/C)[C]/N=C\N,50.9